Partners for C=NCCC(=O)O: lowest calculated barriers found (electronic energies, gas phase; reactants and products apart; closed-shell steps only; machine-learned potential)

nitrone: C=NCCC1(O)OCN(C)O1, barrier 82 ± 3 kJ/mol, ΔE -23 ± 3 kJ/mol
methyl vinyl ether: C=NCCC(=O)OC(C)OC, barrier 108 ± 3 kJ/mol, ΔE -82 ± 3 kJ/mol
methylamine: C=NCCC(=O)NC.O, barrier 155 ± 3 kJ/mol, ΔE -28 ± 3 kJ/mol
hydroxylamine: NOCNCCC(=O)O, barrier 161 ± 3 kJ/mol, ΔE -70 ± 3 kJ/mol
pyrrole: O=C(O)C/C=N/CC1CC=CN1, barrier 172 ± 4 kJ/mol, ΔE -11 ± 4 kJ/mol
trimethylphosphine: CP(C)CCNCCC(=O)O, barrier 274 ± 9 kJ/mol, ΔE -72 ± 3 kJ/mol